Isomers, calculated energies in kJ/mol (gas phase, no zero-point energy; best shapes found; ±1.8 kJ/mol)

| isomer | energy |
|---|---|
| O=C=C=PCO | 0 |
| O=C1COC1=P | 1 |
| O=C=C1OCP1 | 73 |
| O=C1[C@@H]2O[C@H]1P2 | 98 |
| O=C1PC12CO2 | 122 |

| isomer | energy |
|---|---|
| OCC1(O)CS1 | 0 |
| O/C=C(/S)CO | 8 |
| OCC(=S)CO | 19 |
| C=C(CO)SO | 59 |
| OCC1(S)CO1 | 71 |
| OC/C([S-])=C\[OH2+] | 222 |